Calculated barriers (gas phase, electronic energies; relative to separate molecules; closed-shell steps only; from a machine-learned potential)

reactant: C=C1C(C)=CCC1C=O
product: CC1=CCC=C1C.[C-]#[O+]
barrier: 44.5 ± 0.4 kcal/mol

reactant: C=C1C(C)=CCC1C=O
product: C=CC1(C)OC=CC1=C
barrier: 62.9 ± 0.5 kcal/mol

reactant: C=C1C(C)=CCC1C=O
product: C=C1C(C)=CC/C1=C/O
barrier: 69.5 ± 0.4 kcal/mol

reactant: C=C1C(C)=CCC1C=O
product: C=C=C(C)C1CC=CO1
barrier: 70.9 ± 0.5 kcal/mol

reactant: C=C1C(C)=CCC1C=O
product: CC1=C(C)C(C=O)C=C1
barrier: 78.9 ± 0.4 kcal/mol

---

reactant: C=[N+]=[N-].C[Si](C)(Cl)CS(C)(=O)=O
product: C=NN(CS(C)(=O)=O)[Si](C)(C)Cl
barrier: 39.5 ± 0.8 kcal/mol

---

reactant: C=C/C=C\N=C(/C)N(S)CO
product: CC1(N(S)CO)CC=CC=N1
barrier: 31.9 ± 0.8 kcal/mol

---

reactant: C[Si](C)(Cl)CCC(=O)O.P
product: C[Si](C)(Cl)CCC(O)(O)P
barrier: 56.0 ± 0.7 kcal/mol

reactant: C[Si](C)(Cl)CCC(=O)O.P
product: C[Si](C)(Cl)CCC(O)OP
barrier: 68.2 ± 0.7 kcal/mol